Calculated barriers for different R in [R]C1=CC(=O)C=CC1=O with hydrogen bromide (addition) (gas phase, electronic energies; relative to separate molecules; lowest routes found)

R = allyl: Br.C=CCC1=CC(=O)C=CC1=O → C=CCC1(Br)CC(=O)C=CC1=O

| R | barrier (eV) | reaction energy (eV) |
|---|---|---|
| tert-butyl | 1.52 ± 0.04 | -0.47 ± 0.04 |
| bromo | 1.69 ± 0.03 | -0.46 ± 0.03 |
| difluoromethyl | 1.83 ± 0.04 | -0.63 ± 0.04 |
| chloromethyl | 1.72 ± 0.04 | -0.61 ± 0.04 |
| dimethylamino | 0.33 ± 0.04 | -0.49 ± 0.04 |
| allyl | 1.56 ± 0.04 | -0.55 ± 0.04 |
| propargyl | 1.75 ± 0.04 | -0.64 ± 0.04 |
| methoxycarbonyl | 1.95 ± 0.10 | -0.58 ± 0.04 |
| methoxy | 1.06 ± 0.04 | -0.47 ± 0.04 |
| dimethylphosphino | 1.59 ± 0.04 | -0.62 ± 0.04 |
| mercapto | 1.26 ± 0.03 | -0.34 ± 0.03 |
| acetamido | 1.59 ± 0.04 | -0.36 ± 0.04 |
| isopropyl | 1.58 ± 0.04 | -0.48 ± 0.04 |
| fluoro | 1.66 ± 0.03 | -0.57 ± 0.03 |